Easiest calculated reactions found for C=CCOC(=O)OC, by partner (electronic energies, gas phase; reactants and products apart; closed-shell steps only; from a machine-learned potential, ±4 kJ/mol)

barrier and reaction energy in kJ/mol
nitrone → COC(=O)OCC1CON(C)C1   52   -136
hydrogen chloride → C=CCOC(O)(Cl)OC   86   +45
nitric acid → COC(=O)OCC1CON(O)O1   123   -41
hydroxylamine → C=CCOC(O)(OC)ON   173   +14
aniline → C=CCO.COC(=O)Nc1ccccc1   182   -6
trimethylphosphine → C=CCOC(O)(CP(C)C)OC   330   +28